Calculated reaction energies (gas phase, electronic energies; products apart; from a machine-learned potential, ±0.7 kcal/mol)

C[C@@](O)(F)[C@@:1](C#CN)([OH:2])[F:3]>>CC(O)(F)[C:1](C#CN)=[O:2].[FH:3]
broken C1–F3, O2–H4; formed F3–H4
energy change +4.4 kcal/mol

C[C@@:1]([C@@](O)(F)C#CN)([OH:2])[F:3]>>C[C:1](C(O)(F)C#CN)=[O:2].[FH:3]
broken C1–F3, O2–H4; formed F3–H4
energy change +10.4 kcal/mol

C[C@@](O)(F)[C@:1](F)([OH:2])[C:3]#CN>>CC(O)(F)[C:1](F)=[O:2].NC#[CH:3]
broken C1–C3, O2–H4; formed C3–H4
energy change +10.1 kcal/mol

C[C@@](O)(F)[C@@:1](F)(C#C[NH2:3])[OH:2]>>CC(O)(F)[C:1](F)=C=C=[NH:3].[OH2:2]
broken C1–O2, N3–H4; formed O2–H4
energy change +21.4 kcal/mol

C[C@@](O)(F)[C@@:1](F)(C#[C:3]N)[OH:2]>>CC(O)(F)[C:1](F)=C=[C:3](N)[OH:2]
broken C1–O2; formed O2–C3
energy change +0.1 kcal/mol